Computed reactions, easiest found (electronic energies, gas phase; relative to separate molecules; ±3 kJ/mol)

C=C(F)CN.O=C=C1NCN1

| product | barrier (kJ/mol) | reaction energy (kJ/mol) |
|---|---|---|
| NCC1(F)CC(=O)C12NCN2 | 13 | -198 |